[1,2] shift of a group, calculated barrier and reaction energy (gas phase, electronic energies; closed-shell steps only)

barrier, reaction energy in kcal/mol
CBC(C)(C#CC)NC>>CC#C/C(=[NH+]\C)[BH-](C)C  15 ± 1  +1 ± 1
CSS(=O)[O-]>>CSOS[O-]  72 ± 2  +48 ± 1
CCC(C)(CN)OS>>CCC(C)(CN)[SH]=O  58 ± 2  +2 ± 1
Cc1ccc(C2=CC([O-])(F)C=CC2=O)cc1>>Cc1ccc(C2=C([O-])C=CC(=O)C2F)cc1  4 ± 1  -3 ± 1
CC1=C(N)[C@H](N)[C@@H]1C>>C[C@H]1[C@@H](N)[C@@]1(C)[C]N  57 ± 1  +37 ± 1
CCSBPNO>>CCSB[PH](=N)O  43 ± 2  -46 ± 1
CBC(P)(OC)OC>>CBC(OC)=[PH2]OC  56 ± 1  0 ± 1
CC1(Cl)COON=C1Cl>>CC1(Cl)CO[N+]([O-])=C1Cl  30 ± 2  -19 ± 1
Cc1ccc(C2=CC([O-])(F)C=CC2=O)cc1>>Cc1ccc(C2=CC(=O)C(F)C=C2[O-])cc1  7 ± 1  +3 ± 1
NC1=C2CC1CCO2>>N[C][C@]12C[C@H]1CCO2  9 ± 1  -20 ± 1